Easiest reactions found, calculated (gas phase, no zero-point energy; reactants and products apart; closed-shell steps only)

reaction, barrier, reaction energy (kcal/mol)
CN[C@@H]1O[C@H]1F.CO/N=C1\NS1>>C/N=C/C(F)OSC(=N)NOC  21.6 ± 2.2  -43.0 ± 0.8
CN[C@@H]1O[C@H]1F.CO/N=C1\NS1>>CN[C@H](O)[C@H](F)N1S/C1=N/OC  50.8 ± 0.9  -31.5 ± 0.8
C=C(CCl)C(CC)CCl>>C=C(CC)C(=C)CCl.Cl  61.3 ± 0.6  15.2 ± 0.6
C=C(CCl)C(CC)CCl>>C/C(=C/CCl)CCl.C=C  62.3 ± 0.6  25.6 ± 0.6
C=C(CCl)C(CC)CCl>>C=C(CCl)CC(Cl)CC  69.4 ± 0.7  -2.0 ± 0.6
C=C(CCl)C(CC)CCl>>ClC[C@@H]1CCC[C@@H]1CCl  102.9 ± 0.6  -15.2 ± 0.6
C=C(CCl)C(CC)CCl>>C#CC(CC)CCl.CCl  115.9 ± 2.1  36.7 ± 0.6
SC1=CCSCC1>>S=C1CCSCC1  55.0 ± 0.5  -3.9 ± 0.5
SC1=CCSCC1>>C=CC(=S)CCS  57.6 ± 0.5  14.7 ± 0.5
SC1=CCSCC1>>C=CC1(S)CCS1  60.5 ± 2.1  18.8 ± 0.5
SC1=CCSCC1>>C=CC(S)CC=S  69.5 ± 0.5  21.9 ± 0.5
SC1=CCSCC1>>S=C1C=CSCC1.[H][H]  72.6 ± 0.5  23.9 ± 0.5
SC1=CCSCC1>>C=C/C(S)=C\CS  75.4 ± 0.5  18.0 ± 0.5
CC/C(Br)=C/CO>>Br.CC=C=CCO  58.8 ± 0.5  31.7 ± 0.6
CC/C(Br)=C/CO>>C=CC(O)(Br)CC  71.0 ± 0.5  -5.1 ± 0.5
CC/C(Br)=C/CO>>C=C=C(Br)CC.O  73.8 ± 0.5  23.9 ± 0.5
CC/C(Br)=C/CO>>CC[C@@H](Br)[C@@H]1CO1  75.5 ± 0.5  9.3 ± 0.5
CC/C(Br)=C/CO>>C=C/C(Br)=C\C.O  82.7 ± 0.5  9.7 ± 0.5
CC/C(Br)=C/CO>>C=C(Br)CC.C=O  90.1 ± 0.5  19.5 ± 0.5